Calculated reactions (electronic energies, gas phase; closed-shell steps only; from a machine-learned potential)

Start: CC(O)(O)C(S)ON

| product | barrier (kcal/mol) |
|---|---|
| CC(O)(O)C=S.NO | 44.5 ± 0.6 |
| CC(=O)C(S)ON.O | 45.0 ± 0.6 |
| C/C(O)=C(/S)ON.O | 69.3 ± 0.6 |
| C=C(O)C(S)ON.O | 73.8 ± 0.6 |

---

Start: B/N=C1/CNC1O

| product | barrier (kcal/mol) |
|---|---|
| B/N=C(\C=O)CN | 40.4 ± 0.5 |
| BN=CCNC=O | 50.2 ± 0.6 |
| BN=C=C.N=CO | 56.0 ± 2.1 |
| BN[C@]12CN1[C@H]2O | 73.1 ± 0.5 |

---

Start: CCS[C@H](O[C@@H](C)N)SC

| product | barrier (kcal/mol) |
|---|---|
| CC=N.CCSC(O)SC | 42.3 ± 0.7 |
| CCSC=O.CSC(C)N | 46.4 ± 0.7 |

---

Start: [BH3-][OH+]CC

| product | barrier (kcal/mol) |
|---|---|
| BOCC.[H][H] | 26.3 ± 0.3 |
| BO.CC | 61.4 ± 0.5 |
| C=C.[BH3-][OH2+] | 62.9 ± 0.3 |
| CC1[BH2-][OH+]1.[H][H] | 79.5 ± 0.3 |

---

Start: O=C1CCC(Cl)/C1=C(/F)Cl

| product | barrier (kcal/mol) |
|---|---|
| Cl.O=C1CC=C/C1=C(/F)Cl | 52.0 ± 0.7 |
| F[C@]1(Cl)OC2=C1[C@@H](Cl)CC2 | 59.9 ± 0.7 |
| OC1=CCC(Cl)/C1=C(/F)Cl | 75.7 ± 0.7 |
| C=CC(Cl)/C(C=O)=C(/F)Cl | 97.7 ± 0.8 |

---

Start: N=NC1CC1=O

| product | barrier (kcal/mol) |
|---|---|
| N#N.OC1=CC1 | 23.0 ± 0.4 |
| O=C1C=NNC1 | 25.2 ± 2.0 |
| C=C1C=NNO1 | 27.8 ± 0.4 |
| N=NCC=C=O | 55.0 ± 2.0 |
| N/N=C1/CC1=O | 57.9 ± 0.4 |

---

Start: O=C1S[C@H]2[C@H](Cl)[C@@]12F

| product | barrier (kcal/mol) |
|---|---|
| O=C=C(F)C(Cl)C=S | 30.2 ± 0.6 |
| O=C1SC(Cl)C=C1F | 43.9 ± 2.1 |
| F/C(C=S)=C\Cl.[C-]#[O+] | 45.4 ± 0.6 |
| FC1=CC1Cl.O=C=S | 65.9 ± 0.6 |

---

Start: C#C[C@]1([C@@H](C)[C@H](C)N)CO1

| product | barrier (kcal/mol) |
|---|---|
| C#C[C@H](C=O)[C@@H](C)[C@H](C)N | 51.3 ± 2.1 |
| C#C/C(CO)=C(/C)C(C)N | 63.0 ± 0.7 |
| C[C@H]1[C@H](C)NC=C[C@@]12CO2 | 79.8 ± 0.7 |
| C=C1C[C@H](N)[C@H](C)[C@]12CO2 | 80.6 ± 0.7 |

---

Start: CO[C@H]1OC(=O)[C@H](C)NN1C

| product | barrier (kcal/mol) |
|---|---|
| COC(=O)N(C)NC(C)C=O | 58.5 ± 0.8 |
| COC(O)N(C)NC(C)=C=O | 88.2 ± 0.8 |
| C.CC1NN(C)C(=O)OC1=O | 101.7 ± 0.8 |
| CN[C@H]1C(=O)O[C@H](OC)N1C | 107.4 ± 0.8 |

---

Start: CC(=C=N)/C(Cl)=C/OO

| product | barrier (kcal/mol) |
|---|---|
| CC1=C(Cl)C(OO)C1=N | 27.5 ± 0.6 |
| C/C(C#N)=C(\Cl)COO | 39.0 ± 0.6 |

---

Start: CSC1(Cl)CN1

| product | barrier (kcal/mol) |
|---|---|
| CSC1=NC1.Cl | 31.4 ± 0.4 |
| [CH2-]/[NH+]=C(/Cl)SC | 42.2 ± 0.4 |
| CSC(=N)CCl | 53.1 ± 0.4 |
| C/N=C(/Cl)SC | 62.9 ± 0.4 |
| CNCC(=S)Cl | 79.9 ± 2.0 |
| CCl.S=C1CN1 | 86.4 ± 0.4 |

---

Start: C[C@H]1CO[C@H]1N(C)N

| product | barrier (kcal/mol) |
|---|---|
| C/C=C\N(C)N.C=O | 46.4 ± 0.6 |
| C[C@H]1CNN(C)[C@@H]1O | 63.3 ± 0.6 |
| C=CCO[CH-][NH+](C)N | 71.2 ± 0.6 |
| C/C(=C/N(C)N)CO | 97.3 ± 0.6 |